Computed reactions and barriers (electronic energies, gas phase; reactants and products apart; closed-shell steps only; from a machine-learned potential)

CC(C)=[C:1]=C[NH2:2]>>CC(C)=[CH:1]C=[NH:2]
broken N2–H3; formed C1–H3
reaction energy -18.5 ± 0.4 kcal/mol, barrier 51.5 ± 0.4 kcal/mol

CC(=C=[CH:2][NH2:3])[CH3:1]>>CC(C#[CH:2])=[CH2:1].[NH3:3]
broken C1–H4, C2–N3; formed N3–H4
reaction energy +16.9 ± 0.4 kcal/mol, barrier 62.7 ± 0.4 kcal/mol

CC([CH3:1])=[C:2]=CN>>CC(=[CH2:1])/[CH:2]=C/N
broken C1–H3; formed C2–H3
reaction energy -16.9 ± 0.4 kcal/mol, barrier 67.6 ± 0.5 kcal/mol

CC(=C=[CH:2]N)[CH3:1]>>CC(C#[C:2]N)=[CH2:1].[H:3][H:4]
broken C1–H3, C2–H4; formed H3–H4
reaction energy +37.2 ± 0.4 kcal/mol, barrier 76.3 ± 0.4 kcal/mol

C[C:2](=C=C[NH2:3])[CH3:1]>>C[C:2]#CC=[NH:3].[CH4:1]
broken C1–C2, N3–H4; formed C1–H4
reaction energy +16.6 ± 0.4 kcal/mol, barrier 83.1 ± 0.4 kcal/mol

C[O:1][C@H:2]([C@@H]1CN1)[SH:3]>>C1NC1[CH:2]=[S:3].C[OH:1]
broken O1–C2, S3–H4; formed O1–H4
reaction energy +14.5 ± 0.5 kcal/mol, barrier 41.7 ± 0.5 kcal/mol

CO[C@H](S)[C@H:1]1[CH2:2][NH:3]1>>COC(S)/[CH:1]=[N:3]/[CH3:2]
broken C1–C2, N3–H4; formed C2–H4
reaction energy -10.1 ± 0.5 kcal/mol, barrier 70.0 ± 0.5 kcal/mol

CO[C@H](S)[C@H:1]1[CH2:2][NH:3]1>>COC(S)[CH2:1][N:3]=[CH2:2]
broken C1–C2, N3–H4; formed C1–H4
reaction energy -8.5 ± 0.5 kcal/mol, barrier 72.2 ± 0.5 kcal/mol

CO[C@@H:1]([SH:2])[C@@H:3]1CN1>>C1N[CH2:3]1.CO[CH:1]=[S:2]
broken C1–C3, S2–H4; formed C3–H4
reaction energy +13.1 ± 0.5 kcal/mol, barrier 79.8 ± 0.5 kcal/mol

CO[C@@H:1]([SH:2])[C@@H:3]1[CH2:4][NH:5]1>>CO/[CH:1]=[CH:3]/[NH2:5].[S:2]=[CH2:4]
broken C1–S2, S2–H6, C3–C4, C4–N5; formed S2–C4, N5–H6
reaction energy +17.1 ± 0.5 kcal/mol, barrier 85.3 ± 2.1 kcal/mol

C1C[O:4][CH:3](C[CH:2]=[CH2:1])O1>>C1C[O:4][CH2:1][C@@H:2]2C[C@@H:3]2O1
broken C3–O4; formed C1–O4, C2–C3
reaction energy +12.1 ± 0.3 kcal/mol, barrier 74.0 ± 0.5 kcal/mol

C=CCC1O[CH2:1][CH2:2][O:3]1>>C=CCC(O[CH:1]=[CH2:2])[OH:3]
broken C1–H4, C2–O3; formed O3–H4
reaction energy +4.0 ± 0.3 kcal/mol, barrier 83.9 ± 0.3 kcal/mol

C(C1OC[CH2:3]O1)[CH:2]=[CH2:1]>>C1[C@@H]2OC[C@@H:3](O2)[C@@H:2]1[CH3:1]
broken C3–H4; formed C1–H4, C2–C3
reaction energy -15.1 ± 0.3 kcal/mol, barrier 92.4 ± 0.5 kcal/mol

C(C1OC[CH2:3]O1)[CH:2]=[CH2:1]>>C1[C@@H]2OC[C@@H:3](O2)[CH2:1][CH2:2]1
broken C3–H4; formed C1–C3, C2–H4
reaction energy -21.7 ± 0.3 kcal/mol, barrier 100.1 ± 0.5 kcal/mol

C=[CH:1][CH2:2][CH:3]1OCC[O:4]1>>C=[CH:1][CH:3]1OCC[O:4][CH2:2]1
broken C1–C2, C3–O4; formed C1–C3, C2–O4
reaction energy +5.8 ± 0.3 kcal/mol, barrier 102.2 ± 0.4 kcal/mol

C1C[NH:3]NCP1.CP1C[C:2](Br)=[CH:1]1>>CP1C[C@@H:2](Br)[C@@H:1]1[N:3]1CCPCN1
broken N3–H4; formed C1–N3, C2–H4
reaction energy -18.9 ± 0.8 kcal/mol, barrier 53.3 ± 0.8 kcal/mol

CC(C)[C@@:1]1([CH3:2])[C@@H](C)N(N)[CH2:3]1>>CC(C)[C:1](C(C)N(N)[CH3:3])=[CH2:2]
broken C1–C3, C2–H4; formed C3–H4
reaction energy +2.8 ± 0.7 kcal/mol, barrier 97.6 ± 0.7 kcal/mol

CC/[CH:1]=C/C(F)=[C:2]=O>>CC[CH:1]1C=C(F)[C:2]1=O
formed C1–C2
reaction energy -10.2 ± 0.6 kcal/mol, barrier 21.9 ± 0.6 kcal/mol

C[CH2:1]/C=C/C(F)=C=[O:2]>>C/[CH:1]=C/C=C(/F)[C][OH:2]
broken C1–H3; formed O2–H3
reaction energy +31.1 ± 0.6 kcal/mol, barrier 64.0 ± 0.6 kcal/mol

CC/C=[CH:1]/[C:2](=C=O)[F:3]>>CCC=[C:1]=[C:2]=C=O.[FH:3]
broken C1–H4, C2–F3; formed F3–H4
reaction energy +17.0 ± 0.6 kcal/mol, barrier 81.9 ± 0.6 kcal/mol

C[CH2:1]/C=C/C(F)=[C:2]=O>>C/[CH:1]=C\C=C(/F)[CH:2]=O
broken C1–H3; formed C2–H3
reaction energy -16.6 ± 0.6 kcal/mol, barrier 83.8 ± 0.6 kcal/mol